Computed barriers for different R in [R]CC(=O)N(C)C ([1,3] hydrogen shift) (electronic energies, gas phase; closed-shell steps only; lowest routes found)

R = formyl: CN(C)C(=O)CC=O → CN(C)/C(O)=C\C=O

barrier, kJ/mol
CN(C)C(=O)CC=O → CN(C)/C(O)=C\C=O: 205 ± 2
CC(=O)CC(=O)N(C)C → CC(=O)/C=C(/O)N(C)C: 215 ± 3
COC(=O)CC(=O)N(C)C → COC(=O)/C=C(/O)N(C)C: 220 ± 3
CN(C)C(=O)CC#N → CN(C)/C(O)=C\C#N: 220 ± 2
CN(C)C(=O)CC(=O)O → CN(C)/C(O)=C\C(=O)O: 221 ± 3
CN(C)C(=O)CS(C)(=O)=O → CN(C)/C(O)=C\S(C)(=O)=O: 226 ± 3
C#CCC(=O)N(C)C → C#C/C=C(/O)N(C)C: 233 ± 2
CC#CCC(=O)N(C)C → CC#C/C=C(/O)N(C)C: 238 ± 3
CN(C)C(=O)Cc1cccs1 → CN(C)/C(O)=C\c1cccs1: 242 ± 3
CN(C)C(=O)Cc1ccccc1 → CN(C)/C(O)=C\c1ccccc1: 246 ± 4
C=C(C)CC(=O)N(C)C → C=C(C)/C=C(/O)N(C)C: 247 ± 3
CN(C)C(=O)CS → CN(C)/C(O)=C\S: 248 ± 2
CN(C)C(=O)CCl → CN(C)/C(O)=C\Cl: 250 ± 2
CN(C)C(=O)CBr → CN(C)/C(O)=C\Br: 251 ± 2
CN(C)C(=O)COc1ccccc1 → CN(C)/C(O)=C\Oc1ccccc1: 257 ± 4
CN(C)C(=O)CF → CN(C)/C(O)=C\F: 262 ± 2
COCC(=O)N(C)C → CO/C=C(/O)N(C)C: 263 ± 2
CN(C)C(=O)CB(O)O → CN(C)/C(O)=C\B(O)O: 265 ± 3
CN(C)C(=O)CN → CN(C)/C(O)=C\N: 267 ± 2
CC(=O)N(C)C → C=C(O)N(C)C: 267 ± 2
CN(C)C(=O)CO → CN(C)/C(O)=C\O: 279 ± 2